Substituent effects on [R]C(C=C)S(C)=O, computed (gas phase, no zero-point energy; closed-shell steps only; lowest routes found; machine-learned potential, ±0.6 kcal/mol)

R = carboxy: C=CC(C(=O)O)S(C)=O → C[S+]1OCC/C1=C(/[O-])O

barrier, reaction energy (kcal/mol)
R = carboxymethyl, 89, 29
R = acetyl, 68, 18
R = carboxy, 69, 17
R = trimethylsilyl, 82, 22
R = trifluoromethyl, 81, 21
R = carbamoyl, 81, 23
R = mercapto, 82, 26
R = silyl, 88, 19
R = difluoromethyl, 84, 23
R = methoxymethyl, 84, 26
R = bromo, 86, 29